Computed reactions, easiest found (gas phase, no zero-point energy; relative to separate molecules; from a machine-learned potential)

Br.C#CC1=CC1

| product | barrier (eV) | reaction energy (eV) | kind |
|---|---|---|---|
| C#CC(=C)CBr | 0.91 ± 0.09 | -2.22 ± 0.02 |  |
| BrC=C=C1CC1 | 1.20 ± 0.09 | -1.43 ± 0.02 | addition |
| C=C=C1CC1Br | 1.20 ± 0.02 | -1.42 ± 0.02 | addition |
| C=CC#CCBr | 1.29 ± 0.02 | -2.22 ± 0.02 |  |